Calculated relative energies of isomers, kcal/mol (gas phase, no zero-point energy; best shapes found)

isomer,energy
CC(Cl)/C=N/S,0.0
CC(CCl)N=S,16.5 ± 2.0
C[C@H]1[C@@H](Cl)N1S,19.8 ± 0.4

isomer,energy
N=CCC(=O)F,0.0
FC1CC=NO1,34.3 ± 0.4
O=N/C=C\CF,68.8 ± 0.4
O=NC/C=C/F,70.4 ± 0.4

isomer,energy
C[C@H](N)[C@@]1(O)NCCO1,0.0
C/C=N/C(O)(O)C(C)N,0.7 ± 0.6
C=CNC(O)(O)C(C)N,3.9 ± 0.6
C=CNC(O)(O)C([CH2-])[NH3+],72.4 ± 0.6

isomer,energy
CBC1=CCCC1(C)N,0.0
C#CC(C)(N)CCBC,36.2 ± 0.6
CBCCC(N)=C1CC1,36.7 ± 0.6
C=C1NC1(C)CCBC,40.2 ± 0.6
CC12CCBCC[C-]1[NH2+]2,72.3 ± 0.6